Isomers, calculated energies in kcal/mol (electronic energies, gas phase; best shapes found; machine-learned potential)

Cl/C=C/c1ccoc1 < C#CC(/C=C/Cl)=C/O < C#CC(C=O)/C=C/Cl < Cl/C=C/C1=C=COC1
0.0, 36.3 ± 0.6, 37.7 ± 0.6, 64.3 ± 0.6

CO/C=[S+]/C < C=[S+]COC < C[OH+][C]SC
0.0, 22.9 ± 0.3, 64.5 ± 0.4

C/C=C(\C=O)c1ccc(C)cc1 < C=CC(C=O)c1ccc(C)cc1 < Cc1ccc(C2(C=O)CC2)cc1 < C=C/C(C=O)=C1\C=CC(C)=CC1
0.0, 5.5 ± 0.5, 5.9 ± 0.5, 28.4 ± 0.5

CCC(=C=C=O)[C@H](O)[C@H](C)O < CCOC(O)=C=C(C=O)CC < CCC#C[C@H](O)O[C@@H](C)C=O < CCC#C[C@]1(O)O[C@@H](C)[C@H]1O < CCC=C=C(O)OC(C)C=O < CCC1=C=C(O)O[C@@H](C)[C@H]1O
0.0, 3.1 ± 0.4, 8.0 ± 0.4, 9.9 ± 0.4, 10.5 ± 0.5, 11.4 ± 0.4

C#C/C=C/C(=C/O)CF < C#C/C=C/C(C=O)CF < C=C=C[C@@H]1[C@@H](F)[C@@H]1C=O
0.0, 0.6 ± 0.6, 5.6 ± 0.6

COCOCc1cccs1 < CO[C@@H]1OC[C@]12C=CCS2 < CO[C@@H]1OC[C@@]12C=CCS2 < COCO/C=C\C=C/C=S < C=C=CC(=S)COCOC < COCOCC=C=CC=S
0.0, 18.2 ± 0.7, 18.8 ± 0.7, 30.9 ± 0.7, 47.8 ± 0.7, 50.2 ± 0.7